Loss of ammonia, calculated barrier (gas phase, electronic energies; closed-shell steps only; ±3 kJ/mol)

(barrier; kJ/mol)
CCCCCC(C)C(=N)N | CCCCCC(C)C#N.N | 276
NC1CCC(=O)CC1=S | N.O=C1CC=CC(=S)C1 | 306
N/C(O)=C1/COCSC1 | N.O=C=C1COCSC1 | 160
C[C@@]1(Cl)N[C@H](N)C[C@]1(C)F | C[C@@]1(Cl)NC=C[C@]1(C)F.N | 300
C=CC(=C)CNN | C=CC(=C)C=N.N | 275
N[C@H]1NC[C@H]1S | N.SC1C=NC1 | 250
CO[C@H](C)[C@@](N)(O)CS | COC(C)/C(O)=C/S.N | 286
C=C(C)B(CN)CC(C)N | C=CCB(CN)C(=C)C.N | 301
CC1=NCC(N)(N)CC1=O | CC1=NCC(N)=CC1=O.N | 225
CCSOC(N)C[SiH3] | CCSO/C=C/[SiH3].N | 291